Easiest reactions found, calculated (electronic energies, gas phase; reactants and products apart; ±0.8 kcal/mol)

**CCC1=NC(O)C=CC1(C)C**
- CCC(=N)C(C)(C)/C=C\C=O: energy change 11.6 kcal/mol; activation energy 43.2 kcal/mol
- C.CCc1nc(O)ccc1C: energy change -22.3 kcal/mol; activation energy 59.2 kcal/mol
- C/C=C1\NC(O)C=CC1(C)C: energy change 2.5 kcal/mol; activation energy 69.0 kcal/mol
- C/C=C1\N=CC=CC1(C)C.O: energy change 12.1 kcal/mol; activation energy 73.4 kcal/mol
- CCC1=N[C@@H]2O[C@@H]2CC1(C)C: energy change 12.0 kcal/mol; activation energy 73.8 kcal/mol
- C=CC(C)(C)/C(CC)=N\C=O: energy change 9.5 kcal/mol; activation energy 83.4 kcal/mol
- CCC1N=C(O)C=CC1(C)C: energy change -11.6 kcal/mol; activation energy 84.0 kcal/mol

---

**C[SiH2]N(O)C(C)(CN)C(C)C**
- CC(C)[C@@](C)(CN)N[Si@@H](C)O: energy change -82.7 kcal/mol; activation energy 39.0 kcal/mol
- C=C(CN)C(C)C.C[SiH2]NO: energy change 20.4 kcal/mol; activation energy 73.5 kcal/mol
- C=N.C[SiH2]N(O)C(C)C(C)C: energy change 21.6 kcal/mol; activation energy 101.2 kcal/mol

---

**CNC=C(C)C.O[C@@H]1SC[C@@H]1S**
- CN[C@H](S[C@H]1CS[C@H]1O)C(C)C: energy change -18.7 kcal/mol; activation energy 20.0 kcal/mol

---

**CC1=NOC1=N.N#CNC(O)S**
- C=C1C(=N)ON1C(=N)NC(O)S: energy change -14.0 kcal/mol; activation energy 33.3 kcal/mol